Loss of acetaldehyde: 12 computed examples (electronic energies, gas phase; products apart; closed-shell steps only; machine-learned potential)

(barrier, reaction energy; kcal/mol)
C=C(C)OC(C)Cl → C=C(C)Cl.CC=O: 68.4 ± 0.5, +12.4 ± 0.5
C=CCCC(C)OC=C → C=CC/C=C/C.CC=O: 47.9 ± 0.4, +6.9 ± 0.4
CPCNC(=O)OC(C)O → CC=O.CPCNC(=O)O: 48.2 ± 0.7, +12.3 ± 0.7
C[C@@H](O)[C@@H](CN)N(C)C → CC=O.CN(C)CCN: 91.8 ± 0.7, +13.9 ± 0.6
C/C(=N\N)OC(C)O → CC(=O)NN.CC=O: 17.5 ± 0.6, +3.1 ± 0.6
C=CCCC(C)OC=C → C=CCCC=C.CC=O: 48.4 ± 0.4, +9.1 ± 0.4
C[C@H](Cl)C1=CC[C@H]([C@@H](C)O)O1 → CC(Cl)C1=CCCO1.CC=O: 97.3 ± 0.8, +19.7 ± 0.8
CC(O)CCC=O → CC=O.CCC=O: 92.7 ± 0.3, +14.5 ± 0.3
O=CC1(F)OCCO1 → CC=O.O=CC(=O)F: 80.1 ± 0.6, +6.1 ± 0.6
CCC(C)(F)C1(F)OCCO1 → CC=O.CCC(C)(F)C(=O)F: 82.0 ± 0.8, +5.9 ± 0.8
CC(O)OOF → CC=O.OOF: 48.6 ± 0.5, +17.2 ± 0.4
C/C(=N\N)OC(C)O → C/C(O)=N\N.CC=O: 51.5 ± 0.6, +14.4 ± 0.6